Computed reactant, transition state and product (gas phase, no zero-point energy; from a machine-learned potential, ±0.02 eV)

CS[C@]1(C)C[C@H](O)N1 → CSC(C)(N)CC=O

Start (Å)
C -1.285 -2.177 0.886
S 0.393 -1.556 1.100
C 0.216 0.090 0.351
C -0.779 0.963 1.093
C 0.069 0.138 -1.187
C 1.275 1.097 -1.170
O 2.324 0.886 -2.061
N 1.555 0.689 0.208
H -1.249 -3.248 1.070
H -1.985 -1.724 1.584
H -1.621 -2.013 -0.137
H -0.464 1.096 2.127
H -1.773 0.520 1.091
H -0.846 1.942 0.613
H -0.868 0.532 -1.576
H 0.314 -0.807 -1.664
H 0.996 2.144 -1.287
H 2.718 0.042 -1.821
H 1.803 1.409 0.874

Saddle point (Å), 1.81 eV above the start
C -1.131 -2.269 0.665
S 0.519 -1.584 0.888
C 0.223 0.095 0.279
C -0.707 0.892 1.172
C -0.081 0.275 -1.225
C 1.196 1.158 -1.367
O 2.266 0.597 -1.932
N 1.534 0.791 0.129
H -1.047 -3.337 0.843
H -1.846 -1.848 1.368
H -1.471 -2.110 -0.358
H -0.332 0.918 2.194
H -1.700 0.446 1.178
H -0.803 1.912 0.796
H -1.032 0.764 -1.424
H 0.027 -0.629 -1.818
H 1.025 2.227 -1.536
H 2.356 0.263 -0.599
H 1.800 1.463 0.842

Product (Å), -0.46 eV from the start
C -1.397 -2.033 0.692
S 0.292 -1.551 1.097
C 0.470 0.114 0.323
C -0.513 1.095 0.942
C 0.309 0.006 -1.195
C 0.773 1.250 -1.911
O 1.484 1.223 -2.885
N 1.820 0.575 0.589
H -1.529 -3.034 1.098
H -2.126 -1.372 1.155
H -1.554 -2.074 -0.384
H -0.353 1.153 2.018
H -1.540 0.783 0.764
H -0.374 2.088 0.519
H -0.744 -0.152 -1.443
H 0.879 -0.837 -1.581
H 0.416 2.213 -1.510
H 2.500 -0.079 0.219
H 1.982 0.655 1.585

Bond lengths, start to saddle to product (Å; atoms in order): C6–N8 1.46, 1.58, 2.79; O7–H18 0.96, 1.38, 3.52; N8–H18 2.43, 1.22, 1.01


N#CCC(F)CCCl → F.N#C/C=C\CCCl (loss of hydrogen fluoride)

Start (Å)
C 0.661 -0.035 -0.483
C -0.733 -0.185 0.082
F -0.760 -1.282 0.936
C 1.064 -1.264 -1.272
Cl 2.683 -1.049 -1.983
C -1.217 1.031 0.861
C -0.291 1.418 1.925
N 0.456 1.720 2.753
H 0.685 0.841 -1.132
H 1.366 0.135 0.330
H -1.453 -0.390 -0.712
H 1.105 -2.144 -0.640
H 0.381 -1.448 -2.098
H -1.338 1.871 0.178
H -2.189 0.810 1.302

Saddle point (Å), 2.54 eV above the start
C 0.750 0.017 -0.445
C -0.699 0.217 -0.216
F -1.122 -1.343 0.775
C 1.061 -1.305 -1.116
Cl 2.788 -1.382 -1.539
C -1.220 1.039 0.818
C -0.312 1.789 1.638
N 0.425 2.386 2.301
H 1.059 0.846 -1.093
H 1.302 0.126 0.487
H -1.376 -0.067 -1.010
H 0.842 -2.132 -0.449
H 0.500 -1.428 -2.039
H -2.200 1.471 0.672
H -1.377 -0.205 1.261

Product (Å), +0.45 eV from the start
C 0.803 0.353 -0.671
C -0.650 0.587 -0.419
F -1.305 -2.083 1.185
C 1.074 -1.105 -1.015
Cl 2.784 -1.321 -1.462
C -1.173 1.153 0.680
C -0.364 1.606 1.770
N 0.280 1.969 2.662
H 1.113 0.970 -1.517
H 1.400 0.651 0.190
H -1.342 0.284 -1.199
H 0.874 -1.761 -0.174
H 0.481 -1.429 -1.866
H -2.237 1.318 0.771
H -1.319 -1.164 1.109

Bond lengths, start to saddle to product (Å; atoms in order): C2–F3 1.39, 1.89, 3.18; C6–H15 1.09, 1.33, 2.36; F3–H15 2.56, 1.26, 0.92


NC(F)Cc1ccc(C(F)(F)F)cc1 → C=C1C=CC(C(F)(F)F)=CC1.N=CF

Start (Å)
C 2.095 0.347 -0.748
C 1.805 0.537 -2.228
F 3.019 0.817 -2.853
C 0.841 0.163 0.059
C 0.004 1.251 0.322
C -1.177 1.084 1.026
C -1.536 -0.184 1.481
C -2.804 -0.335 2.267
F -3.842 0.237 1.644
F -2.710 0.251 3.470
F -3.121 -1.614 2.477
C -0.714 -1.273 1.237
C 0.469 -1.095 0.526
N 1.253 -0.638 -2.811
H 2.645 1.224 -0.408
H 2.750 -0.518 -0.651
H 1.197 1.431 -2.393
H 0.284 2.238 -0.024
H -1.820 1.930 1.225
H -0.992 -2.253 1.596
H 1.113 -1.944 0.342
H 0.756 -1.203 -2.142
H 0.655 -0.448 -3.599

Saddle point (Å), 3.00 eV above the start
C 2.263 0.645 -0.342
C 1.725 0.085 -2.371
F 2.980 -0.226 -2.785
C 1.041 0.428 0.262
C 0.129 1.500 0.537
C -1.139 1.257 0.960
C -1.603 -0.088 1.148
C -2.985 -0.278 1.683
F -3.900 0.313 0.900
F -3.121 0.268 2.901
F -3.325 -1.565 1.787
C -0.797 -1.140 0.879
C 0.519 -0.925 0.307
N 0.822 -0.857 -2.320
H 2.632 1.656 -0.463
H 3.007 -0.138 -0.349
H 1.470 1.105 -2.615
H 0.481 2.518 0.433
H -1.807 2.077 1.181
H -1.141 -2.149 1.047
H 1.245 -1.711 0.491
H 1.261 -1.760 -2.486
H 0.411 -1.015 -0.970

Product (Å), +1.95 eV from the start
C 2.258 0.702 0.070
C 1.909 -0.216 -3.112
F 3.236 -0.288 -3.314
C 0.954 0.474 0.292
C 0.038 1.574 0.564
C -1.200 1.359 1.043
C -1.662 -0.000 1.311
C -2.990 -0.143 1.982
F -3.964 0.426 1.254
F -3.002 0.470 3.176
F -3.338 -1.414 2.186
C -0.933 -1.068 0.970
C 0.367 -0.917 0.243
N 1.133 -1.192 -3.181
H 2.649 1.711 0.058
H 2.957 -0.107 -0.093
H 1.600 0.793 -2.879
H 0.402 2.584 0.421
H -1.854 2.187 1.273
H -1.297 -2.065 1.166
H 1.092 -1.644 0.608
H 1.633 -2.047 -3.416
H 0.186 -1.178 -0.808

Changing bonds at start, saddle and product (Å; atoms numbered as listed): C1–C2 1.52, 2.17, 3.33; N14–H23 1.01, 1.42, 2.56; C13–H23 4.18, 1.28, 1.10